Computed barriers for different R in [R]C=CC(=O)OC with formic acid (addition) (electronic energies, gas phase; relative to separate molecules; lowest routes found; ±0.5 kcal/mol)

R = 4-methoxyphenyl: COC(=O)/C=C/c1ccc(OC)cc1.O=CO → COC(=O)C(Cc1ccc(OC)cc1)OC=O

barrier, kcal/mol
C=CC(=O)OC.O=CO → COC(=O)C(C)OC=O: 39
COC(=O)/C=C/CC(=O)O.O=CO → COC(=O)C(CCC(=O)O)OC=O: 40
COC/C=C/C(=O)OC.O=CO → COCCC(OC=O)C(=O)OC: 42
COC(=O)/C=C/CF.O=CO → COC(=O)C(CCF)OC=O: 43
COC(=O)/C=C/CCO.O=CO → COC(=O)C(CCCO)OC=O: 44
COC(=O)/C=C/c1ccc(OC)cc1.O=CO → COC(=O)C(Cc1ccc(OC)cc1)OC=O: 44